Calculated reaction path (gas phase, electronic energies; machine-learned potential, ±3 kJ/mol)

O=CC1=CSCCC1 → C=CC/C(C=O)=C\S

Start (Å)
O -2.274 2.491 -0.307
C -1.507 1.729 -0.853
C -0.481 0.923 -0.161
C -0.308 1.093 1.162
S 0.804 0.112 2.064
C 0.526 -1.413 1.121
C 0.825 -1.296 -0.367
C 0.451 0.072 -0.975
H -1.539 1.599 -1.950
H -0.884 1.832 1.704
H -0.520 -1.669 1.282
H 1.143 -2.175 1.591
H 0.279 -2.093 -0.875
H 1.886 -1.473 -0.541
H 0.051 -0.060 -1.980
H 1.375 0.647 -1.085

Saddle point (Å), 296 kJ/mol above the start
O -1.929 2.696 -0.001
C -1.403 1.772 -0.580
C -0.255 0.989 -0.064
C 0.190 1.334 1.182
S 1.569 0.760 1.980
C -0.152 -2.010 0.543
C 0.840 -1.315 -0.294
C 0.335 -0.046 -0.975
H -1.779 1.447 -1.565
H -0.360 2.132 1.674
H -0.868 -1.446 1.124
H -0.044 -3.061 0.758
H 1.251 -1.987 -1.049
H 1.696 -1.030 0.352
H -0.424 -0.316 -1.712
H 1.158 0.405 -1.540

Product (Å), 71 kJ/mol from the start
O -2.233 2.213 0.119
C -1.548 1.446 -0.522
C -0.228 0.927 -0.100
C 0.260 1.376 1.069
S 1.740 0.942 1.856
C -0.252 -1.961 0.459
C 0.351 -1.490 -0.631
C 0.471 -0.036 -1.009
H -1.891 1.081 -1.506
H -0.320 2.109 1.620
H -0.716 -1.303 1.181
H -0.290 -3.023 0.651
H 0.807 -2.186 -1.326
H 2.065 -0.088 1.066
H 0.079 0.089 -2.022
H 1.531 0.225 -1.077

Changing bonds at start, saddle and product (Å; atoms numbered as listed): S5-C6 1.81, 3.56, 3.79; C7-H14 1.09, 1.11, 2.79; S5-H14 3.24, 2.42, 1.34


C=CCC(=O)/C=C/C(N)O → C=CCC(=O)/C=C/C=O.N (loss of ammonia)

Start (Å)
C 0.907 2.694 0.982
O 1.571 2.033 2.031
C 0.376 1.672 0.025
C 0.464 0.351 0.188
C -0.140 -0.575 -0.809
O -0.769 -0.177 -1.767
N -0.124 3.556 1.534
C 0.104 -2.049 -0.558
C -0.618 -2.948 -1.506
C -1.378 -3.969 -1.116
H 1.603 3.349 0.444
H 1.645 2.679 2.739
H -0.137 2.057 -0.849
H 0.980 -0.066 1.042
H -0.367 4.295 0.891
H -0.963 3.026 1.738
H 1.188 -2.195 -0.629
H -0.159 -2.276 0.478
H -0.505 -2.728 -2.559
H -1.880 -4.603 -1.833
H -1.519 -4.196 -0.068

Saddle point (Å), 173 kJ/mol above the start
C 0.905 2.600 0.984
O 1.325 2.054 2.139
C 0.475 1.664 -0.109
C 0.591 0.343 0.031
C 0.148 -0.586 -1.041
O -0.396 -0.190 -2.054
N -0.364 3.304 1.574
C 0.425 -2.064 -0.826
C -0.679 -2.931 -1.342
C -1.267 -3.878 -0.615
H 1.536 3.400 0.566
H 0.141 2.731 2.475
H 0.076 2.075 -1.032
H 1.014 -0.048 0.948
H -0.334 4.317 1.589
H -1.255 2.970 1.224
H 1.354 -2.270 -1.369
H 0.619 -2.266 0.227
H -1.003 -2.739 -2.357
H -2.068 -4.480 -1.020
H -0.963 -4.075 0.405

Product (Å), 29 kJ/mol from the start
C 1.856 2.412 0.675
O 2.447 2.025 1.658
C 0.971 1.539 -0.137
C 0.910 0.221 0.070
C 0.027 -0.652 -0.753
O -0.759 -0.192 -1.555
N -0.719 3.634 1.432
C 0.196 -2.141 -0.540
C -0.790 -2.972 -1.292
C -1.506 -3.948 -0.737
H 1.964 3.445 0.321
H -0.543 3.225 2.342
H 0.376 1.995 -0.917
H 1.520 -0.229 0.844
H -0.991 4.595 1.593
H -1.529 3.161 1.052
H 1.223 -2.375 -0.851
H 0.157 -2.351 0.531
H -0.910 -2.742 -2.342
H -2.205 -4.531 -1.317
H -1.413 -4.184 0.315

Changing bonds at start, saddle and product (Å; atoms numbered as listed): C1-N7 1.45, 1.57, 2.95; O2-H12 0.96, 1.40, 3.29; N7-H12 2.31, 1.18, 1.01


C[C@H]1N[C@@](C#N)(CN)O1 → CC=N.N#CC(=O)CN (retro-[2+2] cycloaddition)

Start (Å)
C 2.202 0.787 -0.278
C 0.925 0.564 -1.027
N 0.321 -0.781 -0.956
C -0.893 -0.094 -0.502
C -1.942 -0.064 -1.549
N -2.788 -0.044 -2.337
C -1.497 -0.551 0.812
N -0.454 -0.620 1.820
O -0.237 1.177 -0.403
H 2.105 0.431 0.747
H 3.013 0.251 -0.770
H 2.445 1.848 -0.269
H 0.995 0.902 -2.062
H 0.698 -1.257 -0.140
H -1.921 -1.544 0.660
H -2.318 0.132 1.047
H -0.194 0.312 2.113
H -0.783 -1.117 2.635

Saddle point (Å), 136 kJ/mol above the start
C 2.518 0.553 -0.725
C 1.087 0.366 -1.017
N 0.358 -0.608 -0.503
C -0.930 0.131 -0.274
C -1.740 0.041 -1.532
N -2.365 0.011 -2.505
C -1.686 -0.531 0.877
N -0.756 -0.604 1.998
O -0.492 1.390 -0.010
H 2.844 -0.037 0.127
H 3.107 0.299 -1.609
H 2.678 1.612 -0.523
H 0.657 0.899 -1.852
H 0.681 -1.021 0.368
H -2.007 -1.536 0.603
H -2.571 0.085 1.058
H -0.515 0.342 2.267
H -1.189 -1.056 2.791

Product (Å), -2 kJ/mol from the start
C 2.962 -0.232 -1.535
C 1.487 -0.110 -1.328
N 0.855 -0.252 -0.234
C -1.570 0.912 0.392
C -1.680 0.848 -1.081
N -1.782 0.802 -2.233
C -1.972 -0.340 1.117
N -1.502 -0.291 2.484
O -1.261 1.942 0.933
H 3.474 -0.468 -0.605
H 3.175 -1.009 -2.269
H 3.361 0.702 -1.932
H 0.888 0.133 -2.207
H 1.491 -0.469 0.535
H -1.545 -1.188 0.584
H -3.066 -0.398 1.004
H -1.589 0.652 2.840
H -2.046 -0.902 3.075

Changing bonds at start, saddle and product (Å; atoms numbered as listed): C2-O9 1.45, 2.13, 4.11; N3-C4 1.47, 1.50, 2.76